Reactions found by calculation (electronic energies, gas phase; relative to separate molecules; products apart, ions in contact; closed-shell steps only)

OC/C(=C(\F)[CH2:2][NH2:3])[CH3:1] → OCC(C(F)=[CH2:2])=[CH2:1].[NH3:3] (loss of ammonia): broken C1-H4, C2-N3; formed N3-H4; activation energy 64.0 ± 0.6 kcal/mol, reaction energy 11.8 ± 0.6 kcal/mol

C/[C:1](C[OH:2])=[C:3](/F)CN → C[C@@:1]1([C@H:3](F)CN)C[O:2]1 (rearrangement): broken O2-H4; formed C1-O2, C3-H4; activation energy 74.5 ± 0.6 kcal/mol, reaction energy 7.3 ± 0.6 kcal/mol

C/[C:1](=C(/F)CN)[CH2:2][OH:3] → C/[CH:1]=C(\F)CN.[CH2:2]=[O:3] (loss of formaldehyde): broken C1-C2, O3-H4; formed C1-H4; activation energy 76.1 ± 0.6 kcal/mol, reaction energy 17.4 ± 0.6 kcal/mol

C/[C:1](CO)=[C:2](/F)C[NH2:3] → C[C@@H:1](CO)[C@@:2]1(F)C[NH:3]1 (rearrangement): broken N3-H4; formed C1-H4, C2-N3; activation energy 81.7 ± 0.6 kcal/mol, reaction energy 8.5 ± 0.6 kcal/mol

B1COCC[NH:2]1.CN(P)C#[C:1]C → CN(P)[C][CH:1](C)[N:2]1BCOCC1 (addition): broken N2-H3; formed C1-N2, C1-H3; activation energy 54.0 ± 0.9 kcal/mol, reaction energy 0.2 ± 0.8 kcal/mol

CO[Si](C)(C)[C:1]1(N)[CH2:2][CH2:3][S:4]1 → CO[Si](C)(C)[C:1](N)=[S:4].[CH2:2]=[CH2:3] (retro-[2+2] cycloaddition): broken C1-C2, C3-S4; activation energy 57.5 ± 0.7 kcal/mol, reaction energy 10.1 ± 0.7 kcal/mol

CO[Si](C)(C)[C:1]1([NH2:2])SC[CH2:3]1 → CO[Si](C)(C)[C:1](SC[CH3:3])=[NH:2] (rearrangement): broken C1-C3, N2-H4; formed C3-H4; activation energy 93.1 ± 0.7 kcal/mol, reaction energy -4.7 ± 0.7 kcal/mol

COC1=[CH:1]/C(=C(/C)[OH:2])C=C1O → COC1=C(O)C=C(C(C)=[O:2])[CH2:1]1 ([1,7] hydrogen shift): broken O2-H3; formed C1-H3; activation energy 35.4 ± 0.5 kcal/mol, reaction energy -2.8 ± 0.5 kcal/mol

COC1=C/C(=C(/C)O)[CH:2]=C1[OH:1] → COC1=C/C(=C(/C)O)[CH2:2]C1=[O:1] ([1,3] hydrogen shift): broken O1-H3; formed C2-H3; activation energy 66.8 ± 0.5 kcal/mol, reaction energy -6.8 ± 0.5 kcal/mol

COC1=C/C(=C(\O)[CH3:2])C=[C:1]1O → COC1=CC(C(O)=[CH2:2])=C[CH:1]1O ([1,5] hydrogen shift): broken C2-H3; formed C1-H3; activation energy 86.0 ± 0.4 kcal/mol, reaction energy 14.5 ± 0.4 kcal/mol

CCC(=[CH2:1])[NH:2][CH2:3][CH3:4] → CCC([CH3:1])=[NH:2].[CH2:3]=[CH2:4] (loss of ethylene): broken N2-C3, C4-H5; formed C1-H5; activation energy 56.5 ± 0.5 kcal/mol, reaction energy 16.9 ± 0.5 kcal/mol

CCC(=[CH2:1])[NH:2]CC → CC/C([CH3:1])=[N:2]\CC ([1,3] hydrogen shift): broken N2-H3; formed C1-H3; activation energy 61.6 ± 0.5 kcal/mol, reaction energy -2.5 ± 0.5 kcal/mol

C=C(CC)[NH:1][CH2:2][CH3:3] → C=C(CC)[NH2:1].[CH2:2]=[CH2:3] (loss of ethylene): broken N1-C2, C3-H4; formed N1-H4; activation energy 78.1 ± 0.5 kcal/mol, reaction energy 21.2 ± 0.5 kcal/mol

C=C([CH2:1]C)[NH:2]CC → C=C([CH-:1]C)[NH2+:2]CC ([1,3] hydrogen shift): broken C1-H3; formed N2-H3; activation energy 79.4 ± 0.5 kcal/mol, reaction energy 58.5 ± 0.5 kcal/mol

C#CCC(=C)[C:1](C)([NH2:2])[OH:3] → C#CCC(=C)[C:1](C)=[O:3].[NH3:2] (loss of ammonia): broken C1-N2, O3-H4; formed N2-H4; activation energy 44.6 ± 0.6 kcal/mol, reaction energy 4.0 ± 0.6 kcal/mol

C#CCC(=C)[C:1](C)([NH2:2])[OH:3] → C#CCC(=C)[C:1](C)=[NH:2].[OH2:3] (loss of water): broken C1-O3, N2-H4; formed O3-H4; activation energy 54.1 ± 0.6 kcal/mol, reaction energy 7.8 ± 0.6 kcal/mol

CC(N)(O)C([CH2:3][C:2]#[CH:1])=[CH2:4] → CC(N)(O)C1=[CH:3][CH:2]=[CH:1][CH2:4]1 (rearrangement): broken C3-H5; formed C1-C4, C2-H5; activation energy 70.2 ± 0.6 kcal/mol, reaction energy -35.1 ± 0.6 kcal/mol

C#C[CH2:1][C:2](C(C)(N)O)=[CH2:3] → C#C[C@H:1]1[C@H:2]([C@](C)(N)O)[CH2:3]1 (rearrangement): broken C1-H4; formed C1-C3, C2-H4; activation energy 72.8 ± 0.6 kcal/mol, reaction energy 4.0 ± 0.6 kcal/mol

C=C(C[C:2]#[CH:1])C(C)(N)[OH:3] → C=C1C[CH:2]=[CH:1][O:3]C1(C)N (rearrangement): broken O3-H4; formed C1-O3, C2-H4; activation energy 78.5 ± 0.6 kcal/mol, reaction energy -28.7 ± 0.6 kcal/mol

C=C(C[C:2]#[CH:1])C(C)(O)[NH2:3] → C=C1C[CH:2]=[CH:1][NH:3]C1(C)O (rearrangement): broken N3-H4; formed C1-N3, C2-H4; activation energy 82.2 ± 0.6 kcal/mol, reaction energy -30.4 ± 0.6 kcal/mol

CCC[CH:1]([CH:2]=O)[O:3][OH:4] → CCC[CH:1]=[O:3].[O+]#[C-:2].[OH2:4] (fragmentation): broken C1-C2, C2-H5, O3-O4; formed O4-H5; activation energy 38.4 ± 0.3 kcal/mol, reaction energy -54.7 ± 0.3 kcal/mol

CCC[CH:1](C=O)[O:2][OH:3] → CCC[C:1](C=O)=[O:2].[OH2:3] (loss of water): broken C1-H4, O2-O3; formed O3-H4; activation energy 49.2 ± 2.0 kcal/mol, reaction energy -55.6 ± 0.3 kcal/mol

CCCC(O[OH:3])[CH:1]=[O:2] → CCC[C@H]1O[O:3][C@H:1]1[OH:2] (rearrangement): broken O3-H4; formed C1-O3, O2-H4; activation energy 49.4 ± 0.3 kcal/mol, reaction energy 7.5 ± 0.3 kcal/mol

C[CH2:1][CH2:2][CH:3](C=[O:4])OO → C[CH:1]=[CH2:2].OO/[CH:3]=C\[OH:4] (loss of propene): broken C1-H5, C2-C3; formed O4-H5; activation energy 65.5 ± 0.3 kcal/mol, reaction energy 34.6 ± 0.3 kcal/mol

CCC[CH:1](C=[O:2])OO → CCC/[C:1](=C\[OH:2])OO ([1,3] hydrogen shift): broken C1-H3; formed O2-H3; activation energy 74.0 ± 0.3 kcal/mol, reaction energy 10.1 ± 0.3 kcal/mol

CC[C@@H:1](Br)[C@:2](C)(N)[F:3] → CC/[C:1](Br)=[C:2](\C)N.[FH:3] (loss of hydrogen fluoride): broken C1-H4, C2-F3; formed F3-H4; activation energy 41.6 ± 0.6 kcal/mol, reaction energy 16.2 ± 0.6 kcal/mol

CC[C@@H](Br)[C@:1](C)([NH2:2])[F:3] → CCC(Br)[C:1](C)=[NH:2].[FH:3] (loss of hydrogen fluoride): broken C1-F3, N2-H4; formed F3-H4; activation energy 46.4 ± 0.6 kcal/mol, reaction energy 14.5 ± 0.6 kcal/mol

CC[C@@H](Br)[C@@:1](N)([CH3:2])[F:3] → CCC(Br)[C:1](N)=[CH2:2].[FH:3] (loss of hydrogen fluoride): broken C1-F3, C2-H4; formed F3-H4; activation energy 48.0 ± 0.6 kcal/mol, reaction energy 16.4 ± 0.6 kcal/mol

C[C@@](N)(F)[C@@H:2]([CH2:1]C)[Br:3] → CC(N)(F)/[CH:2]=[CH:1]\C.[BrH:3] (loss of hydrogen bromide): broken C1-H4, C2-Br3; formed Br3-H4; activation energy 57.7 ± 0.6 kcal/mol, reaction energy 21.6 ± 0.6 kcal/mol

CC[C@@H](Br)[C@:1](F)([CH3:2])[NH2:3] → CCC(Br)[C:1](F)=[CH2:2].[NH3:3] (loss of ammonia): broken C1-N3, C2-H4; formed N3-H4; activation energy 82.8 ± 0.6 kcal/mol, reaction energy 25.4 ± 0.6 kcal/mol

CC[C@@H:1](Br)[C@@:2](C)(F)[NH2:3] → CC[CH2:1]Br.C[C:2](F)=[NH:3] (fragmentation): broken C1-C2, N3-H4; formed C1-H4; activation energy 106.1 ± 0.6 kcal/mol, reaction energy 16.8 ± 0.6 kcal/mol

C/C([CH:3](C)[C:1](C)=[C:2]=CCl)=[CH:4]\F → CC1=[C:3](C)[C@@H:1](C)/[C:2](=C\Cl)[C@H:4]1F (rearrangement): broken C3-H5; formed C1-H5, C2-C4; activation energy 66.0 ± 0.8 kcal/mol, reaction energy -35.4 ± 0.8 kcal/mol

CC(=S)[N:3]=[S:4].CCOc1n[cH:1]o[n:2]1 → CCOC1=N[CH:1]2O[N:2]1[S:4][N:3]2C(C)=S ([4+2] cycloaddition): formed C1-N3, N2-S4; activation energy 10.0 ± 2.2 kcal/mol, reaction energy -5.2 ± 2.2 kcal/mol

CN1O[N:1]=[C:2]1F.O=CSC(=[CH2:3])[OH:4] → CN1O[NH:1][C:2]1(F)[CH2:3]C(SC=O)=[O:4] (addition): broken O4-H5; formed N1-H5, C2-C3; activation energy 18.9 ± 0.9 kcal/mol, reaction energy -31.7 ± 0.8 kcal/mol

B/C=N/[C:1](C)(C)[S:2]N → BC=[N+]=[C:1](C)C.N[S-:2] (dissociation): broken C1-S2; activation energy 37.4 ± 2.1 kcal/mol, reaction energy 31.1 ± 2.1 kcal/mol